Computed reactions and barriers (gas phase, electronic energies; from a machine-learned potential, ±1.5 kJ/mol)

reactant: C=[C:1]=C/C(O)=[CH:2]\C(C)=O
product: C=[C:1]1C=C(O)[CH:2]1C(C)=O
bonds: formed C1–C2
barrier: 153 kJ/mol
reaction energy: -6 kJ/mol

reactant: C=C=C/C([OH:1])=[CH:2]\C(C)=O
product: C=C=CC(=[O:1])[CH2:2]C(C)=O
bonds: broken O1–H3; formed C2–H3
barrier: 242 kJ/mol
reaction energy: -19 kJ/mol

reactant: C=[C:1]=C/C(O)=C\[C:2](=O)[CH3:3]
product: C=[C:1](/C=C(/O)C=[C:2]=O)[CH3:3]
bonds: broken C2–C3; formed C1–C3
barrier: 261 kJ/mol
reaction energy: -16 kJ/mol

reactant: C=C=C/C(=C\C(C)=[O:2])[OH:1]
product: C=C=CC(/C=C(\C)[OH:2])=[O:1]
bonds: broken O1–H3; formed O2–H3
barrier: 280 kJ/mol
reaction energy: 5 kJ/mol

reactant: O=C(/C=C(/O)[CH:3]=[C:2]=[CH2:1])[CH3:4]
product: O=C1C=C(O)[C@@H:3]2[CH2:1][C@@H:2]2[CH2:4]1
bonds: broken C4–H5; formed C1–C3, C2–C4, C2–H5
barrier: 281 kJ/mol
reaction energy: -96 kJ/mol

reactant: C=[C:1]=C/C(O)=[CH:2]\C([CH3:3])=[O:4]
product: C=[C:1]1C=C(O)[CH2:2]C(=[CH2:3])[O:4]1
bonds: broken C3–H5; formed C1–O4, C2–H5
barrier: 331 kJ/mol
reaction energy: -43 kJ/mol